Isomers by computed energy, kJ/mol (electronic energies, gas phase; best shapes found; ±2 kJ/mol)

N=C1COC(=N)O1 < N=C1OCC=NO1 < N=CO/N=C\C=O < N#COC/C=N\O < N=C1OC=C[N-][OH+]1
0, 187, 215, 238, 426

---

CO/C(CN)=N/C(F)S < CO/C(CN)=[NH+]/C(F)[S-] < CO[C@]1(N[C@H](F)S)CN1
0, 85, 89